Computed reactions, easiest found (electronic energies, gas phase; reactants and products apart; from a machine-learned potential)

product, reaction energy, barrier (kcal/mol)

C=COC(=S)Cl.O=c1ccsn1O
CC(OC(=S)Cl)On1sccc1=O	-25 ± 1	36 ± 1  (addition)
C=COC(=S)On1sccc1=O.Cl	-5 ± 1	41 ± 1
ON1S[C@H]2C=C1O[C@H](OC(=S)Cl)C2	49 ± 1	66 ± 1  ([4+2] cycloaddition)
ON1S[C@H]2C=C1O[C@@H](OC(=S)Cl)C2	53 ± 1	67 ± 1  ([4+2] cycloaddition)
ON1S[C@H]2C=C1OC[C@@H]2OC(=S)Cl	50 ± 1	67 ± 1  ([4+2] cycloaddition)
ON1S[C@H]2C=C1OC[C@H]2OC(=S)Cl	56 ± 1	76 ± 1  ([4+2] cycloaddition)
C=C1OC(C)(C)CC[SiH2]1
C=C(C)CC[SiH2]C(C)=O	4 ± 1	48 ± 1
CC(=O)[SiH2]CC=C(C)C	2 ± 1	56 ± 1
C=C[SiH]1CCC(C)(C)O1	-37 ± 1	60 ± 1
C=C(C)CC[SiH2]C(=C)O	12 ± 1	62 ± 1
C=C(O)[SiH2]CC=C(C)C	8 ± 1	67 ± 1
CC1(C)CC[SiH2]C(=O)C1	-12 ± 1	74 ± 2  ([1,3] shift of a group)
O=C=C1C=NC1
C=NC=C=C=O	5 ± 1	32 ± 1  (ring opening)
C#N.C=C=C=O	13 ± 1	64 ± 2  (retro-[2+2] cycloaddition)
C#[N+]CC#C[O-]	64 ± 2	65 ± 2  (ring opening)
[C-]#[N+]CC=C=O	-8 ± 1	73 ± 1
O=CC1=CN=C1	30 ± 1	76 ± 1  ([1,3] hydrogen shift)
CC#C/C(C=O)=C(\F)S
CC#C/C(=C/O)C(F)=S	-6 ± 1	2 ± 1  ([1,5] hydrogen shift)
CC#CC(C=O)C(F)=S	4 ± 1	54 ± 1  ([1,3] hydrogen shift)
C=C=C=C(C=O)C(F)S	15 ± 1	82 ± 1  ([1,5] hydrogen shift)